Computed activation energies (gas phase, electronic energies; from a machine-learned potential)

reaction, barrier (kcal/mol)
CS[C@H](C)[C@](C)(O)P>>CSC(C)C(C)=P.O  53.7 ± 0.6
CS[C@H](C)[C@](C)(O)P>>CSC(C)C(C)=O.P  56.8 ± 0.6
CS[C@H](C)[C@](C)(O)P>>CS/C(C)=C(\C)P.O  70.1 ± 0.6
CS[C@H](C)[C@](C)(O)P>>C=CC(C)(O)P.CS  70.7 ± 2.1
CS[C@H](C)[C@](C)(O)P>>C=C(P)C(C)SC.O  71.2 ± 0.6
CS[C@H](C)[C@](C)(O)P>>C=C(O)C(C)SC.P  79.3 ± 2.1
CS[C@H](C)[C@](C)(O)P>>C.CSC(C)C(=O)P  91.2 ± 0.6
CS[C@H](C)[C@](C)(O)P>>CC(=O)P.CCSC  91.5 ± 0.6
CS[C@H](C)[C@](C)(O)P>>CSCCC(C)(O)P  93.4 ± 0.6
C[C@H]1[C@@H]2[C@H](F)[C@@]21N>>CC([C]N)/C=C\F  33.7 ± 0.5
C[C@H]1[C@@H]2[C@H](F)[C@@]21N>>C[C@H]1C[C@H](F)C1=N  77.9 ± 0.5
CO[C@](N)(O)N[C@@H](O)Br>>Br.COC(N)(O)NC=O  5.3 ± 0.6
CO[C@](N)(O)N[C@@H](O)Br>>COC(N)=O.[Br-].[NH2+]=CO  10.5 ± 0.6
CO[C@](N)(O)N[C@@H](O)Br>>CO.NC(=O)NC(O)Br  34.1 ± 0.6
CO[C@](N)(O)N[C@@H](O)Br>>COC(=O)NC(O)Br.N  34.4 ± 0.6
CO[C@](N)(O)N[C@@H](O)Br>>COC(=N)NC(O)Br.O  45.6 ± 0.7
CO[C@](N)(O)N[C@@H](O)Br>>CO.N=C(O)NC(O)Br  51.5 ± 0.6
OC1(Br)CS1>>O=C(Br)CS  29.4 ± 0.3
OC1(Br)CS1>>Br.O=C1CS1  31.7 ± 0.4
OC1(Br)CS1>>OC(=S)CBr  39.1 ± 0.4
OC1(Br)CS1>>[OH+]=C(Br)C[S-]  48.6 ± 2.0
OC1(Br)CS1>>[CH2-]/[S+]=C(\O)Br  55.1 ± 2.0